Hydrogen shift, calculated (gas phase, no zero-point energy; closed-shell steps only; from a machine-learned potential)

(reaction energy, barrier; kcal/mol)
C=N[C@H](C)[C@H]1OC[C@@H]1N | C=N[C@H](C)[C@H]1[OH+]C[C-]1N | 88.2 ± 0.7 | 89.8 ± 0.7
C[C@H]1CNC[C@@H](C)NO1 | C[C@H]1CN[CH-][C@@H](C)[NH2+]O1 | 77.1 ± 0.6 | 92.5 ± 0.6
COC1=NNCCN1 | COC1[N-]NCC=[NH+]1 | 66.9 ± 2.1 | 98.2 ± 2.1
C[C@H](Cl)O[C@@H]1NCCC1=O | C[C@H](Cl)O[C@@H]1[NH2+]CC=C1[O-] | 38.4 ± 0.7 | 61.0 ± 0.7
CCO/C=C1/CC(=N)C1=S | CC/[O+]=C/C1=CC(=N)C1[S-] | 42.8 ± 2.2 | 91.5 ± 1.0
C=C1CCN(CC)C(=S)C1 | C=C1C=C([S-])[NH+](CC)CC1 | 24.8 ± 0.7 | 75.7 ± 0.7
CC1=C(O)C(C)CO1 | CC1=C(O)[C-](C)C[OH+]1 | 73.2 ± 0.4 | 82.2 ± 0.4
CC1=C(Br)OCC1 | CC1=C(Br)[OH+]C[CH-]1 | 68.1 ± 0.5 | 83.8 ± 0.5
C/C=C1\NNC(C)C1=O | C/C=C1\[NH2+]NC(C)=C1[O-] | 50.3 ± 0.6 | 68.8 ± 0.6
CN1COC(F)=N1 | C[N+]1=COC(F)[N-]1 | 7.2 ± 0.5 | 59.7 ± 0.6